Partners for CC#CCC(=O)OC: lowest calculated barriers found (electronic energies, gas phase; relative to separate molecules; ±0.7 kcal/mol)

- methanol → COC(=O)C/C=C(\C)OC (barrier 49 kcal/mol, reaction energy -33 kcal/mol)
- methanethiol → COC(=O)C/C=C(\C)SC (barrier 50 kcal/mol, reaction energy -34 kcal/mol)
- phosphaethene → COC(=O)C=C=C(C)PC (barrier 13 kcal/mol, reaction energy -34 kcal/mol)
- hydroxylamine → CC#CCC(O)(OC)ON (barrier 38 kcal/mol, reaction energy -2 kcal/mol)
- hydrogen cyanide → C=C=C(C=N)CC(=O)OC (barrier 33 kcal/mol, reaction energy -13 kcal/mol)
- hydrogen bromide → CC#CCC(O)(Br)OC (barrier 18 kcal/mol, reaction energy 3 kcal/mol)